Loss of carbon monoxide, calculated (gas phase, electronic energies; products apart; closed-shell steps only; ±0.7 kcal/mol)

(barrier, reaction energy; kcal/mol)
CN(C=O)CC(F)F>>CNCC(F)F.[C-]#[O+]  85.9  16.4
COCCN(C=O)CO>>COCCNCO.[C-]#[O+]  89.0  20.3
CC(C)CN(C=O)CCC#N>>CC(C)CNCCC#N.[C-]#[O+]  88.0  16.6
COCN(C=O)CC(=O)OC>>COCNCC(=O)OC.[C-]#[O+]  86.0  16.9